Calculated reaction energies (electronic energies, gas phase; relative to the pair in contact; products in contact; closed-shell steps only; from a machine-learned potential, ±3 kJ/mol)

reaction, reaction energy (kJ/mol)
O.[C-]#C/C=C\C#N -> N#C/C=C\[C-]=C/O | -24
C[Si](C)(C)C[Si](C)(C)F.[Cl-] -> C[Si](C)(F)Cl.[CH2-][Si](C)(C)C | 205